Retro-[2+2] cycloaddition, calculated (gas phase, electronic energies; products apart; closed-shell steps only; from a machine-learned potential, ±0.5 kcal/mol)

(reaction energy; kcal/mol)
C1NC2(NCO2)O1 | C=O.N=C1NCO1 | 3.2
C1NC2(NCO2)O1 | C=N.O=C1NCO1 | -12.0
F[C@H]1O[C@H](Cl)S1 | FC=S.O=CCl | 3.2
C=C(C)[C@H]1N[C@H](C)O1 | C=C(C)C=N.CC=O | -3.2
F[C@H]1O[C@H](Cl)S1 | O=CF.S=CCl | -2.5
C[C@]1(Cl)C(=O)C[C@@H]1[SiH3] | C/C(Cl)=C\[SiH3].C=C=O | 21.6
C[C@H](F)S[C@]1(C)OC[C@H]1C | C/C=C(\C)SC(C)F.C=O | 15.2
C[C@H]1O[C@H](C)[Si]1(C)N | C/C=[Si](/C)N.CC=O | 29.6
C=C=C1NCN1O | C=C=C=NO.C=N | 13.0
CC[C@]1(F)[C@H](Cl)CN1C(C)C | C=CCl.CC/C(F)=N/C(C)C | 12.0